Isomers by computed energy, kcal/mol (electronic energies, gas phase; best shapes found; machine-learned potential)

O=CC1=C(C(=O)Br)CCC1  0
C=CC/C(=C\C=O)C(=O)Br  22 ± 1
C=CCc1cc(O)oc1Br  23 ± 1
C=CCC(=C=CO)C(=O)Br  42 ± 1
O=C(Br)C1=C=COCCC1  44 ± 1
C=CCC(O)C#CC(=O)Br  49 ± 1

C=NC(=O)OB1CO1  0
C=[B-]1C[N+](=O)C(=O)O1  56 ± 2
O=C1OB2CON1C2  65 ± 1